Computed reactions, easiest found (gas phase, no zero-point energy; reactants and products apart; closed-shell steps only; machine-learned potential)

From CC1=CNC1.CCC1OC1=S

| product | barrier (kcal/mol) | reaction energy (kcal/mol) | kind |
|---|---|---|---|
| CC[C@@H]1O[C@@H]1S[C@]1(C)C=NC1 | 25 ± 1 | -24 ± 1 | addition |
| CC[C@@H]1O[C@@H]1S[C@@H]1NC=C1C | 29 ± 1 | -19 ± 1 | addition |


From CS/C(=C(\C)N)P(C)F

| product | barrier (kcal/mol) | reaction energy (kcal/mol) | kind |
|---|---|---|---|
| CSC(C(C)=N)P(C)F | 59 ± 1 | 3 ± 1 | [1,3] hydrogen shift |
| C.CS/C(=P\F)C(C)=N | 60 ± 1 | 25 ± 1 | loss of methane |
| C.CS/C(=P/F)C(C)=N | 60 ± 1 | 24 ± 1 | loss of methane |
| C.C=C(N)C(=S)P(C)F | 69 ± 2 | 20 ± 1 | loss of methane |
| C.CC(=N)C(=S)P(C)F | 82 ± 1 | 21 ± 1 | loss of methane |
| C.C=C(N)/C(=P\F)SC | 85 ± 1 | 25 ± 1 | loss of methane |


From C=C/C(=C/N[O-])[S+]=O.FC(F)=S

| product | barrier (kcal/mol) | reaction energy (kcal/mol) | kind |
|---|---|---|---|
| O=S1ONC2SC(F)(F)CC=C21 | 28 ± 2 | -35 ± 1 |  |
| O=[S+]/C(=C\N[O-])C1CC(F)(F)S1 | 29 ± 2 | -27 ± 1 | [2+2] cycloaddition |
| C=CC(=S=O)C([NH+]=O)C(F)(F)[S-] | 31 ± 2 | 30 ± 2 | addition |


From C/C(Cl)=C/[SiH2]CC(C)C

| product | barrier (kcal/mol) | reaction energy (kcal/mol) | kind |
|---|---|---|---|
| C#CC.CC(C)C[SiH2]Cl | 55 ± 1 | 8 ± 1 |  |
| C=C(Cl)C=[SiH2].CC(C)C | 99 ± 1 | 50 ± 1 |  |


From CC(P)C(=C=O)NCCl

| product | barrier (kcal/mol) | reaction energy (kcal/mol) | kind |
|---|---|---|---|
| C[C@@H]1P[C@@]1(C=O)NCCl | 26 ± 1 | -9 ± 1 |  |


From C=C=C(N=O)C(=C)C

| product | barrier (kcal/mol) | reaction energy (kcal/mol) | kind |
|---|---|---|---|
| C=C1CC(C)=C1N=O | 33 ± 1 | -8 ± 2 | ring closure (ring of 4) |
| C=C(C)C(=C)C#[N+][O-] | 44 ± 1 | -24 ± 1 | [1,2] shift of a group |


From C/N=C/C1OCCNC1(C)C

| product | barrier (kcal/mol) | reaction energy (kcal/mol) | kind |
|---|---|---|---|
| C=C(C)C(/C=N/C)OCCN | 74 ± 1 | 18 ± 1 |  |
| CN=C=CC(C)(C)NCCO | 82 ± 1 | 19 ± 1 |  |
| C.C/N=C/C1OCCN=C1C | 105 ± 1 | 14 ± 1 | loss of methane |
| C=NC(C)(C)C(/C=N/C)OC | 114 ± 1 | 19 ± 1 |  |


From C[C@@H]1[C@@](C)(N)N2C[C@]12Cl

| product | barrier (kcal/mol) | reaction energy (kcal/mol) | kind |
|---|---|---|---|
| CC(=N)C(C)C1=NC1.Cl | 36 ± 1 | 14 ± 1 | loss of hydrogen chloride |
| C/C=C(\Cl)C/N=C(\C)N | 41 ± 2 | -25 ± 1 |  |
| C/C=C(/Cl)C/N=C(\C)N | 54 ± 1 | -22 ± 1 |  |
| C[C@H]1C(CCl)=N[C@]1(C)N | 57 ± 2 | -17 ± 1 |  |
| CC1=C(C)C2(Cl)CN12.N | 68 ± 1 | 28 ± 1 | loss of ammonia |


From CC(O)C=C=CCO

| product | barrier (kcal/mol) | reaction energy (kcal/mol) | kind |
|---|---|---|---|
| C#CCC(C)O.C=O | 46 ± 1 | 19 ± 1 | loss of formaldehyde |
| C#CCCO.CC=O | 46 ± 1 | 14 ± 1 | loss of acetaldehyde |
| C#CCCO.C=CO | 63 ± 1 | 24 ± 1 |  |
| C=C=CCO.CC=O | 85 ± 1 | 15 ± 1 | loss of acetaldehyde |
| C=C=CC(C)O.C=O | 87 ± 1 | 20 ± 1 | loss of formaldehyde |
| C.O=CC=C=CCO | 90 ± 1 | 9 ± 1 | loss of methane |


From C/C=C(/CC)C(C)=S

| product | barrier (kcal/mol) | reaction energy (kcal/mol) | kind |
|---|---|---|---|
| C=C/C(CC)=C(/C)S | 28 ± 1 | 2 ± 1 | [1,5] hydrogen shift |
| CCC1=C(C)SCC1 | 61 ± 1 | -17 ± 1 |  |
| C.C=CC(=C=S)CC | 83 ± 1 | 22 ± 1 | loss of methane |


From Br[C@@H]1S[C@]12CN2

| product | barrier (kcal/mol) | reaction energy (kcal/mol) | kind |
|---|---|---|---|
| S=CC1(Br)CN1 | 31 ± 1 | -9 ± 1 |  |
| S=C1NCC1Br | 41 ± 2 | -29 ± 1 |  |
| S=C1CNC1Br | 43 ± 2 | -13 ± 1 |  |
| [CH2-]/[NH+]=C1/SC1Br | 46 ± 1 | 23 ± 1 | ring opening |
| NCC1=C(Br)S1 | 73 ± 1 | 12 ± 1 |  |


From C#C[C@@H](C(=C)C)[C@H](C)OC

| product | barrier (kcal/mol) | reaction energy (kcal/mol) | kind |
|---|---|---|---|
| C#CC.C=C=CC(C)OC | 72 ± 1 | 34 ± 1 |  |
| C#C[C@@H]1[C@@H](OC)CC[C@@H]1C | 104 ± 1 | -16 ± 1 |  |